[R]CC=O with hydrogen bromide (addition): computed barriers for 15 substituents R (electronic energies, gas phase; relative to separate molecules; lowest routes found; from a machine-learned potential, ±2 kJ/mol)

R = silyl: Br.O=CC[SiH3] → OC(Br)C[SiH3]

R,barrier relative to R = H / kJ/mol,reaction energy / kJ/mol
silyl,-24,-48
cyclobutyl,-9,-55
benzyl,-2,-57
H,0,-54
ethyl,1,-53
phenyl,2,-59
methoxy,3,-63
2-furyl,3,-58
2-thienyl,5,-60
methylsulfonyl,9,-59
ethynyl,11,-59
methoxycarbonyl,17,-71
bromo,18,-60
trifluoromethoxy,20,-61
cyano,24,-58
(R = H: 70 kJ/mol)